Loss of chloromethane, calculated barrier and reaction energy (electronic energies, gas phase; products apart; closed-shell steps only)

(barrier, reaction energy; kJ/mol)
N=CNCCCl>>C=NC=N.CCl  442 ± 2  +131 ± 2
CNC(C)(Cl)CCBr>>CC(=N)CCBr.CCl  321 ± 2  +63 ± 2
C[C@@H](Cl)[C@@H](C)Cl>>C/C=C\Cl.CCl  454 ± 9  +119 ± 2
C=C(CC)C(F)(Cl)OC>>C=C(CC)C(=O)F.CCl  278 ± 3  -30 ± 3